Calculated reactions, lowest barriers found (gas phase, no zero-point energy; reactants and products apart)

reaction, barrier, reaction energy (kJ/mol)
C=NC/N=C\Cl.COCC(S)S -> C=NCN[C@@H](Cl)S[C@H](S)COC | 151 ± 4 | -68 ± 4
C=NC/N=C\Cl.COCC(S)S -> C=NC[NH+]([CH-]Cl)COCC(S)S | 274 ± 9 | 168 ± 4
[SiH3]C1(Cl)CCC1 -> Cl[SiH2]C1CCC1 | 196 ± 2 | -150 ± 2
[SiH3]C1(Cl)CCC1 -> Cl.[SiH3]C1=CCC1 | 228 ± 2 | 88 ± 2
[SiH3]C1(Cl)CCC1 -> Cl.[SiH2]=C1CCC1 | 302 ± 2 | 169 ± 2
[SiH3]C1(Cl)CCC1 -> CC/C=C(\[SiH3])Cl | 309 ± 9 | -19 ± 2
[SiH3]C1(Cl)CCC1 -> Cl[C@]12C[C@H](C1)[SiH2]2.[H][H] | 384 ± 2 | 178 ± 2
[SiH3]C1(Cl)CCC1 -> Cl[C@@]12CC[C@@H]1[SiH2]2.[H][H] | 397 ± 2 | 201 ± 2
C[C@@H]1CS[C@]1(C)O -> CC(=O)C(C)CS | 157 ± 2 | -31 ± 2
C[C@@H]1CS[C@]1(C)O -> C=C(O)C(C)CS | 200 ± 2 | 17 ± 2
C[C@@H]1CS[C@]1(C)O -> C=C(C)C(C)(O)S | 288 ± 9 | 22 ± 2
C[C@@H]1CS[C@]1(C)O -> CC(=S)C(C)CO | 314 ± 9 | 22 ± 2
C=C(N)C(=C\C)/C(N)=C\C -> C=C/C(N)=C(\CC)C(=C)N | 169 ± 3 | -3 ± 3
C=C(N)C(=C\C)/C(N)=C\C -> C=C/C(N)=C(/CC)C(=C)N | 277 ± 9 | -5 ± 3